Computed reactions, easiest found (gas phase, no zero-point energy; products apart; closed-shell steps only)

C[C@@]1(O)CC[C@@H]1F

| product | reaction energy (kJ/mol) | barrier (kJ/mol) | kind |
|---|---|---|---|
| CC1(O)C=CC1.F | 82 ± 2 | 257 ± 2 | loss of hydrogen fluoride |
| CC1=CCC1F.O | 78 ± 2 | 311 ± 2 | loss of water |
| C=C1CCC1F.O | 82 ± 2 | 314 ± 2 | loss of water |
| CCC(F)C(C)=O | -62 ± 2 | 326 ± 2 |  |
| C[C@]1(O)C[C@@H](F)C1 | 1 ± 2 | 337 ± 2 |  |

---

CO[C@@](N)(F)[C@H](C)ON

| product | reaction energy (kJ/mol) | barrier (kJ/mol) | kind |
|---|---|---|---|
| COC(=N)C(C)ON.F | 56 ± 3 | 137 ± 3 | loss of hydrogen fluoride |
| CC(ON)C(=N)F.CO | 83 ± 3 | 256 ± 3 | loss of methanol |
| C/C(ON)=C(/N)F.CO | 121 ± 3 | 298 ± 3 | loss of methanol |
| COC(N)(F)C(C)=O.N | -135 ± 3 | 299 ± 3 | loss of ammonia |

---

C#CSC(F)CC

| product | reaction energy (kJ/mol) | barrier (kJ/mol) | kind |
|---|---|---|---|
| C/C=C\F.C=C=S | 36 ± 2 | 184 ± 2 |  |
| C#CS/C=C/C.F | 54 ± 2 | 255 ± 2 | loss of hydrogen fluoride |
| FC1CCC[C]S1 | 42 ± 2 | 264 ± 2 |  |
| C#CS/C=C\C.F | 53 ± 2 | 272 ± 2 | loss of hydrogen fluoride |

---

O=C=C(N=O)C1CC1

| product | reaction energy (kJ/mol) | barrier (kJ/mol) | kind |
|---|---|---|---|
| O=C1ON=C1C1CC1 | -70 ± 2 | 28 ± 2 | ring closure (ring of 4) |
| O=NC1=CCCC1=O | -99 ± 9 | 200 ± 2 | [1,3] shift of a group |
| O=C=C=CCCN=O | 54 ± 2 | 230 ± 2 |  |
| O=C1CC2CON=C12 | -47 ± 2 | 242 ± 9 |  |

---

CC(=O)N[C@@H]1C[C@H]1N

| product | reaction energy (kJ/mol) | barrier (kJ/mol) | kind |
|---|---|---|---|
| CC(=O)NCCC=N | -58 ± 2 | 229 ± 2 |  |
| CC(=O)/N=C/CCN | -4 ± 2 | 262 ± 2 |  |
| C=C=O.N[C@@H]1C[C@H]1N | 182 ± 2 | 318 ± 2 | loss of ketene |
| C.N[C@@H]1C[C@H]1N=C=O | 69 ± 2 | 361 ± 2 | loss of methane |

---

NC[C@@H]1C[C@H]1C=O

| product | reaction energy (kJ/mol) | barrier (kJ/mol) | kind |
|---|---|---|---|
| NC/C=C/C=C\O | 5 ± 2 | 254 ± 2 |  |
| CC(C=C=O)CN | -20 ± 2 | 262 ± 9 |  |
| N/C=C/C/C=C/O | 5 ± 2 | 279 ± 2 |  |
| [NH3+]C[C-]1CC1C=O | 283 ± 2 | 294 ± 2 | [1,3] hydrogen shift |
| NCC1C/C1=C/O | 81 ± 2 | 308 ± 2 | [1,3] hydrogen shift |
| O[C@@H]1NC[C@@H]2C[C@H]21 | 209 ± 2 | 359 ± 2 |  |